Calculated reactions, lowest barriers found (gas phase, no zero-point energy; relative to separate molecules; products apart, ions in contact; closed-shell steps only; machine-learned potential)

CCC1CCOC(C)=N1

| product | barrier (kcal/mol) | reaction energy (kcal/mol) | kind |
|---|---|---|---|
| C=C.CC/C=N/C(C)=O | 51.3 ± 0.7 | 29.5 ± 0.6 | retro-[4+2] cycloaddition |
| C=C1NC(CC)CCO1 | 67.3 ± 0.6 | 15.0 ± 0.6 | [1,3] hydrogen shift |
| C=C.CC1N=CCCO1 | 70.0 ± 0.7 | 37.7 ± 0.6 | loss of ethylene |
| C/C=C\CCOC(C)=N | 74.5 ± 0.7 | 15.6 ± 0.6 |  |
| C=C=NC(CC)CCO | 76.7 ± 0.7 | 33.7 ± 0.6 |  |
| C=CC(CC)NC(C)=O | 80.0 ± 0.6 | -0.4 ± 0.6 |  |
| C/C=N/C(CC)CC=O | 81.3 ± 0.6 | 15.6 ± 0.6 |  |

---

COC1NNC1=O

| product | barrier (kcal/mol) | reaction energy (kcal/mol) | kind |
|---|---|---|---|
| COC=N.N=C=O | 42.1 ± 0.5 | -33.6 ± 0.5 | retro-[2+2] cycloaddition |
| C=O.OC1=CNN1 | 73.2 ± 0.5 | 39.9 ± 0.5 | loss of formaldehyde |
| CO[C@@H]1N2N[C@]12O | 88.6 ± 0.5 | 41.6 ± 0.5 |  |

---

C=C(O)C1=C(C)C(O)CCC1

| product | barrier (kcal/mol) | reaction energy (kcal/mol) | kind |
|---|---|---|---|
| CC(=O)C1=C(C)C(O)CCC1 | 56.4 ± 0.5 | -10.3 ± 0.4 | [1,3] hydrogen shift |
| C/C(O)=C1/CC[C@@H]2[C@@H](O)[C@]12C | 89.8 ± 0.5 | 13.3 ± 0.4 |  |
| C=C(O)/C(CCC)=C(\C)C=O | 92.2 ± 0.5 | 10.0 ± 0.4 |  |

---

C=CCC(C)[O-]

| product | barrier (kcal/mol) | reaction energy (kcal/mol) | kind |
|---|---|---|---|
| [CH-]=CCC(C)O | 18.5 ± 0.3 | 17.7 ± 0.2 | [1,5] hydrogen shift |
| C=C[CH2-].CC=O | 18.8 ± 0.3 | 18.1 ± 0.2 | dissociation |
| C=[C-]CC(C)O | 22.0 ± 0.2 | 18.8 ± 0.2 | [1,4] hydrogen shift |
| CC1C[CH-]CO1 | 24.6 ± 0.2 | 22.5 ± 0.2 | ring closure (ring of 5) |
| [CH2-]/C=C/C(C)O | 31.5 ± 0.3 | 6.5 ± 0.2 | [1,3] hydrogen shift |
| C=C[CH-]C(C)O | 31.5 ± 0.3 | 6.2 ± 0.2 | [1,3] hydrogen shift |
| C=CCC([CH2-])O | 38.9 ± 0.2 | 24.8 ± 0.2 | [1,3] hydrogen shift |
| C=CC[C-](C)O | 58.5 ± 0.3 | 33.6 ± 0.2 | [1,2] hydrogen shift |

---

O=CCCC(S)Cl

| product | barrier (kcal/mol) | reaction energy (kcal/mol) | kind |
|---|---|---|---|
| O[C@@H]1CC[C@@H](Cl)S1 | 37.0 ± 0.5 | -11.4 ± 0.5 |  |
| O[C@@H]1CC[C@H](Cl)S1 | 38.5 ± 0.5 | -10.5 ± 0.5 |  |
| Cl.O=CCCC=S | 42.6 ± 0.5 | 15.0 ± 0.5 | loss of hydrogen chloride |
| Cl.O=CC/C=C/S | 49.5 ± 0.5 | 18.0 ± 0.5 | loss of hydrogen chloride |
| O=CC/C=C\Cl.S | 73.2 ± 2.1 | 20.2 ± 0.5 | loss of hydrogen sulfide |

---

BC=C=CC=C.NC1(C=S)CO1

| product | barrier (kcal/mol) | reaction energy (kcal/mol) | kind |
|---|---|---|---|
| B/C=C1\C=CCS[C@@H]1[C@]1(N)CO1 | 9.2 ± 0.8 | -50.0 ± 0.9 | [4+2] cycloaddition |
| B/C=C\C=C/CNC1(C=S)CO1 | 41.2 ± 0.8 | -22.2 ± 0.8 | addition |

---

BC[C@@H](C=S)C[C@](C)(N)S

| product | barrier (kcal/mol) | reaction energy (kcal/mol) | kind |
|---|---|---|---|
| BC[C@@H]1C[C@](C)(N)S[C@H]1S | 23.2 ± 0.7 | -16.7 ± 0.7 |  |
| BC[C@@H](C=S)C[C@](C)([NH3+])[S-] | 32.0 ± 0.7 | 16.3 ± 0.7 | [1,3] hydrogen shift |
| BCCCC(C)(N)SC=S | 76.8 ± 0.7 | -3.3 ± 0.7 |  |
| BCC1CS(=S)C(C)(N)C1 | 87.7 ± 0.8 | -15.6 ± 0.7 |  |

---

C=CCC(Cl)CC[SiH3]

| product | barrier (kcal/mol) | reaction energy (kcal/mol) | kind |
|---|---|---|---|
| C=C/C=C/CC[SiH3].Cl | 54.0 ± 0.6 | 15.7 ± 0.6 | loss of hydrogen chloride |
| C=C/C=C\CC[SiH3].Cl | 54.2 ± 0.6 | 16.9 ± 0.6 | loss of hydrogen chloride |
| C=CC/C=C/C[SiH3].Cl | 57.9 ± 0.6 | 18.8 ± 0.6 | loss of hydrogen chloride |
| ClC1CCC[SiH2]CC1 | 58.7 ± 0.6 | -22.7 ± 0.6 |  |
| C=CC.[SiH3]C/C=C\Cl | 63.5 ± 0.6 | 23.4 ± 0.6 | loss of propene |
| C[C@@H]1C[C@@H](Cl)[C@@H]1C[SiH3] | 70.7 ± 2.1 | 0.8 ± 0.6 |  |
| C=CC(CCl)CC[SiH3] | 71.2 ± 0.6 | 1.7 ± 0.6 |  |
| [SiH3]CCC(Cl)C1CC1 | 75.1 ± 2.1 | 5.2 ± 0.6 |  |
| [SiH3][C@@H]1CCC[C@@H](Cl)C1 | 99.6 ± 0.6 | -20.9 ± 0.6 |  |
| [SiH3]C[C@@H]1CCC[C@@H]1Cl | 106.7 ± 0.6 | -16.7 ± 0.6 |  |